Computed activation energies (gas phase, no zero-point energy; closed-shell steps only)

Reactions of O=C1CCC(Cl)(Br)O1

| product | barrier (kcal/mol) | kind |
|---|---|---|
| O=C(Cl)CCC(=O)Br | 32.2 ± 0.6 |  |
| Cl.O=C=CCC(=O)Br | 43.7 ± 0.6 | loss of hydrogen chloride |
| OC1=CCC(Cl)(Br)O1 | 81.6 ± 0.6 | [1,3] hydrogen shift |
| O=C(O)C/C=C(\Cl)Br | 83.6 ± 0.6 |  |

---

Reactions of C[C@H]1C[C@](C)(N=O)C=N1

| product | barrier (kcal/mol) | kind |
|---|---|---|
| CC1=N[C@H]2N(O)[C@@]2(C)C1 | 37.2 ± 0.6 |  |
| C=C1C=NC(C)C1.N=O | 45.9 ± 0.6 |  |
| CC1=[N+]=CC(C)(N[O-])C1 | 46.9 ± 2.1 | [1,4] hydrogen shift |
| C=C(C)C(N=O)/N=C/C | 69.2 ± 0.8 |  |

---

Reactions of C=C(C=S)/C(C)=N/C

| product | barrier (kcal/mol) | kind |
|---|---|---|
| CC1=C(C=S)CN1C | 35.8 ± 0.6 | ring closure (ring of 4) |
| C=N/C(C)=C(\C)C=S | 68.7 ± 0.6 | [1,5] hydrogen shift |

---

Reactions of N=CC(O)CN(O)CC=O

| product | barrier (kcal/mol) | kind |
|---|---|---|
| N=CC(O)C/N=C/C=O.O | 56.1 ± 0.7 | loss of water |
| N=CC(O)/C=N/CC=O.O | 62.1 ± 0.7 | loss of water |
| N=CC(O)/C=N\CC=O.O | 67.6 ± 0.7 | loss of water |
| N=C[C@H](O)CN[C@@H](O)C=O | 90.0 ± 0.8 |  |
| CN(O)CC=O.N=CC=O | 94.4 ± 0.7 |  |

---

Reactions of N=C(/C(O)=C(\N)F)P(O)CO

| product | barrier (kcal/mol) | kind |
|---|---|---|
| C=O.N/C(F)=C(O)\C(N)=P/O | 38.6 ± 0.8 | loss of formaldehyde |
| N=C(F)C(O)C(=N)P(O)CO | 45.7 ± 0.8 |  |
| N=C1P(O)CO[C@]1(O)[C@H](N)F | 68.9 ± 0.8 |  |

---

Reactions of C[C@H]1C(=S)[C@H]1/C=C(/S)NN

| product | barrier (kcal/mol) | kind |
|---|---|---|
| C/C=C(S)/C=C\C(S)=N\N | 9.4 ± 0.7 |  |
| C[C@@H]1[C@@H]2[C@@H](/C(S)=N/N)[C@@]21S | 18.8 ± 0.7 |  |
| C/C=C1/SC1/C=C(/S)NN | 19.6 ± 0.8 | [1,3] shift of a group |
| C[C@@H]1[C@@H]2[C@@H](C(=S)NN)[C@@]21S | 30.0 ± 0.7 |  |
| CCC(=S)/C=C/C(S)=N/N | 41.5 ± 0.7 |  |
| C[C@H]1C(=S)[C@H]1CC(=S)NN | 41.9 ± 0.7 | [1,3] hydrogen shift |
| CC(C=S)/C=C/C(S)=N/N | 43.3 ± 0.8 |  |

---

Reactions of C=CP1C=CC/C1=C\C

| product | barrier (kcal/mol) | kind |
|---|---|---|
| C/C=C1\C=C[C@H]2[C@@H](C)P12 | 40.3 ± 0.7 |  |
| C/C=C1\C=CC=P1.C=C | 51.8 ± 0.6 | loss of ethylene |
| C=C[C@]12CC=CP1[C@@H]2C | 54.0 ± 0.7 |  |
| CC#CC/C=C\P=C\C | 62.9 ± 0.6 |  |
| C=CP1[C@H]2CC[C@]21C=C | 71.3 ± 0.7 |  |

---

Reactions of NOC1=C([SiH3])CCN1

| product | barrier (kcal/mol) | kind |
|---|---|---|
| N[OH+]C1=C([SiH3])CC[N-]1 | 72.5 ± 0.6 | [1,3] hydrogen shift |
| NOC1=NCCC1[SiH3] | 78.5 ± 0.6 |  |